Loss of ketene: 10 computed examples (gas phase, no zero-point energy; products apart; closed-shell steps only; machine-learned potential)

(reaction energy; kcal/mol)
C=C(O)C/C(C)=N/S | C=C(C)NS.C=C=O | +26.3 ± 0.6
CC(=O)O/C=C\CO | C=C=O.O=CCCO | +26.3 ± 0.3
CC(=O)O/C=C\C(O)CO | C=C=O.O=CCC(O)CO | +25.7 ± 0.4
CC(=O)O/C=C/C(O)CCO | C=C=O.O=CCC(O)CCO | +26.9 ± 0.4
CC(=O)O/C=C\CO | C=C=O.O/C=C\CO | +33.7 ± 0.3
CS/C=C/C(O)C(C)=O | C=C=O.CSC/C=C/O | +29.3 ± 0.6
CC(=O)O/C=C\C(O)CO | C=C=O.O/C=C\C(O)CO | +32.8 ± 0.4
C=C(OP)OCC(=O)PC | C=C=O.CPC(=O)COP | +10.2 ± 0.7
CC(=O)N/C=C/C(O)C(F)(F)F | C=C=O.N=CCC(O)C(F)(F)F | +40.0 ± 0.8
CC(=O)N/C=C\C(N)O | C=C=O.N=CCC(N)O | +41.3 ± 0.6